Isomers by computed energy, eV (gas phase, no zero-point energy; best shapes found; machine-learned potential, ±0.02 eV)

O=C1OCOC1(F)OCBr < F[C@]12OCO[C@@]1(Br)OCO2 < O=COC(F)(C=O)OCBr < O=C1[C@@H](Br)O[C@]1(F)OCO
0.00, 0.30, 0.32, 0.92

CC1=CC(=S)C1CN < CC(C=C=S)/C=C/N ≈ C/C(C=C=S)=C\CN < C[C@@H]1C=C2SNC[C@H]21 < CC1=CC(S)=C1CN
0.00, 0.12, 0.12, 0.59, 1.75

CCC1(C)CC(=O)S1 < CCC(C)(S)C=C=O < CCC1(C)C=C(O)S1
0.00, 0.89, 1.06

C/N=C(/C)C(C)NC < CN[C@@]1(C)[C@H](C)N1C < C[CH-]/[N+](C)=C(/C)NC
0.00, 0.51, 1.70

CCCCC(C)C(=O)S < C[C@@H]1CC[C@H](C)[C@]1(O)S < CCCCC(C)C(O)=S
0.00, 0.01, 0.08

CC1=NN=C2CC2C1 < CC12CC=NN=C1C2 < CC1=NN2[C@@H]3C[C@@]32C1 < C=C1C/C1=N/N=C/C < CC1C=C2CC2=NN1 < CC1CC2=C(C2)N=N1 < C[C@@H]1[C@H]2[C@@H]3CC3=NN21
0.00, 0.15, 0.61, 0.75, 1.11, 1.41, 1.81

C=C(F)C(C)(C)N=C=O < C[C@@]1(N=C=O)CC[C@H]1F < C=CC(F)/C(C)=N\C=O
0.00, 0.09, 0.78

N=CC1=CNCCN1 < N/C=C1/C=NCCN1 < NCC1=CN=CCN1 < C=NC(/C=N\C)=C\N < C=C/N=C\C(=N)CN < C=NC/C(=C/N)N=C < N/C=C1/[CH-]N=CC[NH2+]1
0.00, 0.03, 0.20, 0.94, 0.96, 1.02, 2.26

CC1=NC(O)C=N1 < CC1(O)N=CC=N1 < Cc1nccn1O < Cc1[nH]cc[n+]1[O-] < CC1=NCC=[N+]1[O-] < CC1=[N+]([O-])CC=N1 < C=C1N=CCN1O < C[C]/N=C\C=N/O
0.00, 0.02, 0.97, 1.20, 1.45, 1.56, 1.90, 3.06

C[C@@H]1CN[C@H](N)CN1 < C/C=C/NC(N)CN < CC(CN)NCC=N < C[C@@H]1CN[C@H]([NH3+])[CH-]N1
0.00, 0.55, 0.65, 3.38